Computed barriers and reaction energies (gas phase, no zero-point energy; products apart; closed-shell steps only; ±0.7 kcal/mol)

reactant: C[C@:2]1([SH:3])C=CCC(=[CH2:1])[C@H:4]1O
product: C[C:2](/C=C\C/C([CH3:1])=[CH:4]/O)=[S:3]
bonds: broken C2-C4, S3-H5; formed C1-H5
barrier: 38.8 kcal/mol
reaction energy: 18.4 kcal/mol

reactant: O[C@@H:4]1C(=[CH2:1])CC=C[C@@:2]1(S)[CH3:3]
product: O/[CH:4]=C(\C/C=C\[C:2](S)=[CH2:3])[CH3:1]
bonds: broken C2-C4, C3-H5; formed C1-H5
barrier: 61.3 kcal/mol
reaction energy: 22.3 kcal/mol

reactant: C=C1CC=C[C@:1](C)([SH:2])[C@@H:3]1O
product: C=C(C/C=C\[C:1](C)=[S:2])[CH2:3]O
bonds: broken C1-C3, S2-H4; formed C3-H4
barrier: 79.0 kcal/mol
reaction energy: 22.8 kcal/mol

reactant: C=C1C[CH:1]=[CH:2][C@](C)(S)[C@@H]1[OH:3]
product: C=C1C[C@H:1]2[CH2:2][C@](C)(S)[C@@H]1[O:3]2
bonds: broken O3-H4; formed C1-O3, C2-H4
barrier: 80.0 kcal/mol
reaction energy: 1.8 kcal/mol

reactant: C=C1C[CH:1]=[CH:2][C@](C)(S)[C@@H]1[OH:3]
product: C=C1C[CH2:1][C@H:2]2[C@](C)(S)[C@@H]1[O:3]2
bonds: broken O3-H4; formed C1-H4, C2-O3
barrier: 82.1 kcal/mol
reaction energy: 16.7 kcal/mol


reactant: CC(C)(C)[CH2:1][CH2:2][NH:3]N
product: CC(C)(C)[CH:1]=[CH2:2].N[NH2:3]
bonds: broken C1-H4, C2-N3; formed N3-H4
barrier: 72.8 kcal/mol
reaction energy: 19.2 kcal/mol

reactant: CC(C)(C)C[CH2:1][NH:2][NH2:3]
product: CC(C)(C)C[CH:1]=[NH:2].[NH3:3]
bonds: broken C1-H4, N2-N3; formed N3-H4
barrier: 74.6 kcal/mol
reaction energy: -14.0 kcal/mol

reactant: C[C:2](C)([CH3:1])[CH2:3]CNN
product: C[C:2](C)=[CH2:1].NNC[CH3:3]
bonds: broken C1-H4, C2-C3; formed C3-H4
barrier: 112.6 kcal/mol
reaction energy: 21.4 kcal/mol


reactant: CC(=[S:1])[C:2]1(C#N)O[CH2:3]1
product: CC1=[C:2](C#N)O[CH2:3][S:1]1
bonds: broken C2-C3; formed S1-C3
barrier: 40.4 kcal/mol
reaction energy: -23.1 kcal/mol

reactant: S=[C:2]([CH3:1])[C:3]1(C#[N:4])CO1
product: C(=[C:3]1CO1)=[NH:4].S=[C:2]=[CH2:1]
bonds: broken C1-H5, C2-C3; formed N4-H5
barrier: 85.1 kcal/mol
reaction energy: 69.2 kcal/mol